Calculated reactions, lowest barriers found (gas phase, no zero-point energy; reactants and products apart; machine-learned potential, ±0.4 kcal/mol)

product, barrier, reaction energy (kcal/mol)

# CCCC=O.c1ccoc1
CCC[C@H]1O[C@H]2C=C[C@@H]1O2	28.1	3.7
CC/C=C/OC1C=COC1	47.0	10.1
CCCC(=O)C1C=CCO1	48.8	-8.7
C[C@H](CC=O)[C@@H]1C=CCO1	67.1	-4.9
C[C@H](CC=O)[C@H]1C=CCO1	68.6	-5.1
CCC[C@H]1C=C[C@@H](C=O)O1	79.8	-5.0

* * *

# NC(=O)/C=C\CB(O)O
C=C/C=C(/N)OB(O)O	21.9	-1.5
N/C(O)=C/C=C\B(O)O	33.8	20.6
C=CC=C=O.NB(O)O	40.2	20.4
N=C(O)/C=C\CB(O)O	45.7	12.1
NC(O)=C=CCB(O)O	74.6	45.1